Calculated reactions, lowest barriers found (gas phase, electronic energies; reactants and products apart; closed-shell steps only)

reactant: C=CC#CC(N)(C=N)CC
product: C#CC=C.CCC(=N)C=N
barrier: 72.2 ± 0.7 kcal/mol
reaction energy: 17.8 ± 0.7 kcal/mol

reactant: C=CC#CC(N)(C=N)CC
product: C=C/C=C1/NC1(C=N)CC
barrier: 91.0 ± 2.1 kcal/mol
reaction energy: 2.1 ± 0.7 kcal/mol

reactant: C=CC#CC(N)(C=N)CC
product: C=CC#CC(=N)C=N.CC
barrier: 106.3 ± 0.7 kcal/mol
reaction energy: 15.8 ± 0.7 kcal/mol

reactant: C=CC(P)(Cl)CO
product: C=CC(=P)CO.Cl
barrier: 42.8 ± 0.5 kcal/mol
reaction energy: 12.9 ± 0.5 kcal/mol

reactant: C=CC(P)(Cl)CO
product: C/C=C(/P)Cl.C=O
barrier: 47.0 ± 0.5 kcal/mol
reaction energy: 19.0 ± 0.5 kcal/mol

reactant: C=CC(P)(Cl)CO
product: C=CC(P)C=O.Cl
barrier: 57.0 ± 0.5 kcal/mol
reaction energy: 6.4 ± 0.5 kcal/mol

reactant: C=CC(P)(Cl)CO
product: C[C@H]1P[C@]1(Cl)CO
barrier: 57.1 ± 2.1 kcal/mol
reaction energy: -5.4 ± 0.5 kcal/mol

reactant: C=CC(P)(Cl)CO
product: C[C@H]1OC[C@@]1(P)Cl
barrier: 71.5 ± 0.5 kcal/mol
reaction energy: 6.9 ± 0.5 kcal/mol

reactant: C=CC(P)(Cl)CO
product: C=CC(P)Cl.C=O
barrier: 92.6 ± 0.5 kcal/mol
reaction energy: 21.2 ± 0.5 kcal/mol

reactant: NC(O)C/C=C/F
product: N.O=CC/C=C/F
barrier: 41.8 ± 0.5 kcal/mol
reaction energy: 11.7 ± 0.5 kcal/mol

reactant: NC(O)C/C=C/F
product: C=CCF.NC=O
barrier: 47.2 ± 0.5 kcal/mol
reaction energy: 2.0 ± 0.5 kcal/mol

reactant: NC(O)C/C=C/F
product: N=CC/C=C/F.O
barrier: 54.2 ± 0.5 kcal/mol
reaction energy: 13.8 ± 0.5 kcal/mol

reactant: NC(O)C/C=C/F
product: C=CCF.N=CO
barrier: 56.9 ± 0.5 kcal/mol
reaction energy: 12.8 ± 0.5 kcal/mol

reactant: NC(O)C/C=C/F
product: N/C=C/C=C/F.O
barrier: 58.8 ± 0.5 kcal/mol
reaction energy: 10.7 ± 0.5 kcal/mol

reactant: NC(O)C/C=C/F
product: C/C=C/F.NC=O
barrier: 72.2 ± 0.5 kcal/mol
reaction energy: -0.5 ± 0.5 kcal/mol

reactant: NC(O)C/C=C/F
product: C#CCC(N)O.F
barrier: 76.0 ± 0.5 kcal/mol
reaction energy: 22.3 ± 0.5 kcal/mol

reactant: NC(O)C/C=C/F
product: N[C@H]1C[C@H](CF)O1
barrier: 76.3 ± 0.5 kcal/mol
reaction energy: 4.9 ± 0.5 kcal/mol

reactant: C=C([C@H](O)F)[C@H](O)OCC
product: C=C(C=O)C(O)F.CCO
barrier: 46.8 ± 0.7 kcal/mol
reaction energy: 12.1 ± 0.7 kcal/mol

reactant: C=C([C@H](O)F)[C@H](O)OCC
product: C=C(C=O)C(O)OCC.F
barrier: 52.4 ± 0.7 kcal/mol
reaction energy: 10.0 ± 0.7 kcal/mol

reactant: C=C([C@H](O)F)[C@H](O)OCC
product: CCO[C@@H](O)[C@@]1(C)O[C@@H]1F
barrier: 68.0 ± 0.7 kcal/mol
reaction energy: 10.7 ± 0.7 kcal/mol

reactant: CC(CO)N=S.O=C1N[C@H]2O[C@@H]12
product: CC(CO)/N=[S+]\C=C(/[O-])NC=O
barrier: 16.5 ± 2.2 kcal/mol
reaction energy: -65.0 ± 2.2 kcal/mol

reactant: C=C=C=CC(C)(S)ON
product: C#CC=C.CC(=S)ON
barrier: 35.4 ± 0.6 kcal/mol
reaction energy: 1.2 ± 0.6 kcal/mol

reactant: C=C=C=CC(C)(S)ON
product: C=C=C=CC(C)=S.NO
barrier: 39.3 ± 0.6 kcal/mol
reaction energy: 8.6 ± 0.6 kcal/mol

reactant: C=C=C=CC(C)(S)ON
product: C/C(=C/C#CCS)ON
barrier: 57.8 ± 0.6 kcal/mol
reaction energy: -10.9 ± 0.6 kcal/mol

reactant: CN1CC=C1Cl
product: C=C/C(Cl)=N/C
barrier: 28.2 ± 0.4 kcal/mol
reaction energy: -23.8 ± 0.4 kcal/mol

reactant: CN1CC=C1Cl
product: C=C/C(Cl)=N\C
barrier: 41.3 ± 0.4 kcal/mol
reaction energy: -18.2 ± 0.4 kcal/mol

reactant: CN1CC=C1Cl
product: C[N+]1=CC[C-]1Cl
barrier: 55.2 ± 0.4 kcal/mol
reaction energy: 26.8 ± 0.4 kcal/mol

reactant: CN1CC=C1Cl
product: C.ClC1=CC=N1
barrier: 81.6 ± 2.0 kcal/mol
reaction energy: 42.8 ± 0.4 kcal/mol

reactant: CCSNS.CSC(N)C=S
product: CS[C@H](N)[C@H](S)CCSNS
barrier: 66.8 ± 0.8 kcal/mol
reaction energy: -22.8 ± 0.8 kcal/mol

reactant: CC/C(C)=C(\Cl)N=O
product: C=C(CC)/C(Cl)=N\O
barrier: 26.0 ± 0.6 kcal/mol
reaction energy: -7.2 ± 0.6 kcal/mol

reactant: CC/C(C)=C(\Cl)N=O
product: CCC1CON=C1Cl
barrier: 58.8 ± 0.6 kcal/mol
reaction energy: -18.0 ± 0.6 kcal/mol

reactant: CC/C(C)=C(\Cl)N=O
product: C/C=C(C)\C(Cl)=N\O
barrier: 80.9 ± 0.6 kcal/mol
reaction energy: -12.9 ± 0.6 kcal/mol

reactant: CC/C(C)=C(\Cl)N=O
product: CC1(/C(Cl)=N/O)CC1
barrier: 83.8 ± 0.6 kcal/mol
reaction energy: -6.2 ± 0.6 kcal/mol

reactant: CC1(C)C=NCC1
product: CC1(C)C=[NH+][CH-]C1
barrier: 74.9 ± 0.5 kcal/mol
reaction energy: 36.9 ± 0.5 kcal/mol

reactant: CC1(C)C=NCC1
product: CC1(C)[C]NCC1
barrier: 76.9 ± 0.5 kcal/mol
reaction energy: 32.4 ± 0.5 kcal/mol

reactant: CC1(C)C=NCC1
product: C.CC1=CN=CC1
barrier: 77.0 ± 0.5 kcal/mol
reaction energy: 16.3 ± 0.5 kcal/mol

reactant: C=C(N)C1(O)COC1=O
product: C=C(N)C(=C)O.O=C=O
barrier: 41.8 ± 0.6 kcal/mol
reaction energy: -19.2 ± 0.6 kcal/mol

reactant: C=C(N)C1(O)COC1=O
product: C[C@]1(N)O[C@]12COC2=O
barrier: 42.7 ± 0.6 kcal/mol
reaction energy: 8.1 ± 0.6 kcal/mol

reactant: C=C(N)C1(O)COC1=O
product: C=C(N)C(=O)CO.[C-]#[O+]
barrier: 56.8 ± 0.6 kcal/mol
reaction energy: -1.4 ± 0.6 kcal/mol

reactant: C=C(N)C1(O)COC1=O
product: C=C(N)C(O)=C=O.C=O
barrier: 62.6 ± 0.6 kcal/mol
reaction energy: 43.3 ± 0.6 kcal/mol

reactant: C[C@H](N)N[C@@](C)(C#N)OP
product: C/C(C#N)=N/C(C)N.OP
barrier: 40.3 ± 0.8 kcal/mol
reaction energy: 9.5 ± 0.7 kcal/mol

reactant: C[C@H](N)N[C@@](C)(C#N)OP
product: C=C(C#N)NC(C)N.OP
barrier: 45.7 ± 0.7 kcal/mol
reaction energy: 15.2 ± 0.7 kcal/mol

reactant: C[C@H](N)N[C@@](C)(C#N)OP
product: C/C=N/C(C)(C#N)OP.N
barrier: 49.5 ± 0.7 kcal/mol
reaction energy: 12.4 ± 0.7 kcal/mol

reactant: C[C@H](N)N[C@@](C)(C#N)OP
product: C[C@@H]1NC(=N)[C@@](C)(OP)N1
barrier: 61.5 ± 0.7 kcal/mol
reaction energy: -9.9 ± 0.7 kcal/mol